Loss of hydrogen sulfide, calculated (electronic energies, gas phase; products apart; closed-shell steps only)

barrier, reaction energy in kcal/mol
CN/C(C)=C(/CS)SN → C=C(NC)C(=C)SN.S: 43 ± 1, 18 ± 1
OC1(S)CC/C1=C(/F)Cl → O=C1CC/C1=C(/F)Cl.S: 45 ± 1, 8 ± 1
CC1(S)CC1 → C=C1CC1.S: 83 ± 1, 34 ± 1
CCCNC(S)CC → CC/C=N/CCC.S: 35 ± 1, 14 ± 1
C=C=C=C=N[C@H](F)[C@@H](O)S → C=C=C=C=NC(F)C=O.S: 52 ± 1, 16 ± 1
O/C(S)=N\C(O)S → O=C(S)/N=C/O.S: 18 ± 1, -1 ± 1
C=C[C@](S)(OC)[C@@H](C)F → C=C=C(OC)C(C)F.S: 61 ± 2, 30 ± 1
CC[C@H](C)SS[C@@H](N)S → CCC(C)SSC=N.S: 45 ± 1, 13 ± 1
C/C(CS)=C(\C=N)SN → C=C(C)C(=C=N)SN.S: 71 ± 2, 25 ± 1
C[C@]1(F)C=C(N)[C@]1(C)S → C=C1C(N)=CC1(C)F.S: 60 ± 1, 23 ± 1